Loss of carbon monoxide: 5 computed examples (electronic energies, gas phase; products apart; closed-shell steps only; machine-learned potential)

(barrier, reaction energy; kcal/mol)
O=C1OC2CCOB12 | O=CB1CCO1.[C-]#[O+] | 39.2 ± 0.6 | 6.4 ± 0.6
CSCC(C)(C)SC(=O)SC | CSCC(C)(C)SSC.[C-]#[O+] | 79.2 ± 2.1 | 9.5 ± 0.8
O=Cc1cnco1 | [C-]#[O+].c1cocn1 | 88.9 ± 0.5 | 1.9 ± 0.5
C=C=C=C(F)C=O | C=CC#CF.[C-]#[O+] | 45.5 ± 0.6 | 8.2 ± 0.5
C=CC1=NC(=O)[SiH](N)NC1 | C=CC1=N[SiH](N)NC1.[C-]#[O+] | 28.8 ± 0.7 | -15.4 ± 0.7